Lowest calculated barriers found (gas phase, electronic energies; reactants and products apart; closed-shell steps only)

Start: CS[C@H]1OC[C@H](C)C1(F)F
1. CSC1=C(F)C(C)CO1.F; Ea = 2.99 ± 0.03 eV, energy change 1.03 ± 0.03 eV
2. CSCC(C)C(F)(F)C=O; Ea = 3.08 ± 0.03 eV, energy change 0.10 ± 0.03 eV
3. CSC1OCC(C)=C1F.F; Ea = 3.21 ± 0.03 eV, energy change 0.82 ± 0.03 eV
4. COCC(C)C(F)(F)C=S; Ea = 3.35 ± 0.03 eV, energy change 0.88 ± 0.03 eV
5. CSCC(F)(F)C(C)C=O; Ea = 3.53 ± 0.09 eV, energy change -0.14 ± 0.03 eV
6. C=C(C)C(F)(F)C(O)SC; Ea = 3.73 ± 0.03 eV, energy change 0.32 ± 0.03 eV
7. CS[C@H]1OC[C@@H](F)[C@@]1(C)F; Ea = 4.30 ± 0.03 eV, energy change 0.31 ± 0.03 eV
Start: CN1OC[C@]12N[C@@H]2N
1. CN1OCC1(N)C=N; Ea = 1.61 ± 0.02 eV, energy change -0.75 ± 0.02 eV
2. C/N=C1/NC1N.C=O; Ea = 1.65 ± 0.09 eV, energy change -0.76 ± 0.02 eV
3. C=N[C@]1(CO)N[C@@H]1N; Ea = 1.71 ± 0.09 eV, energy change -2.00 ± 0.02 eV
4. CN1OC=C1C(N)N; Ea = 2.51 ± 0.02 eV, energy change -0.45 ± 0.02 eV
Start: CC1(C)C=C(OC(F)Cl)C1
1. C=C(C=C(C)C)OC(F)Cl; Ea = 1.61 ± 0.03 eV, energy change -0.29 ± 0.03 eV
2. CC1(C)C=C(F)C1.O=CCl; Ea = 3.08 ± 0.03 eV, energy change 0.35 ± 0.03 eV
Start: C=C(CN)P(C)COC
1. COCP(C)[C@H]1C[C@H]1N; Ea = 3.13 ± 0.03 eV, energy change 0.19 ± 0.03 eV
2. C=CP(C)COC.C=N; Ea = 3.30 ± 0.09 eV, energy change 1.02 ± 0.03 eV
3. C=C(CNC)P(C)CO; Ea = 3.45 ± 0.03 eV, energy change -0.37 ± 0.03 eV
Start: CC1=CC=CC(=S)C1O
1. CC1=CC=CC(S)C1=O; Ea = 1.00 ± 0.03 eV, energy change -0.27 ± 0.03 eV
2. CC(/C=C\C=C=S)=C\O; Ea = 1.69 ± 0.03 eV, energy change 1.29 ± 0.03 eV
3. CC1=CC(=S)C(O)C=C1; Ea = 2.34 ± 0.09 eV, energy change 0.02 ± 0.03 eV
4. C[C@]12C=CCC(=S)[C@H]1O2; Ea = 2.75 ± 0.03 eV, energy change 0.78 ± 0.03 eV
Start: C[C@H]1CN[C@@H](C)C(=S)C1
1. C/C=C(/S)CC(C)C=N; Ea = 2.34 ± 0.03 eV, energy change 0.56 ± 0.03 eV
2. C=CCNC(C)C(=C)S; Ea = 2.45 ± 0.03 eV, energy change 1.16 ± 0.03 eV
3. C[C@@H]1C=C(S)[C@H](C)NC1; Ea = 2.56 ± 0.03 eV, energy change 0.13 ± 0.03 eV
4. C=C(C)CNC(C)C=S; Ea = 2.59 ± 0.03 eV, energy change 1.03 ± 0.03 eV
5. C/C=N/CC(C)CC=S; Ea = 2.93 ± 0.09 eV, energy change 0.71 ± 0.03 eV
6. C=CNCC(C)CC=S; Ea = 3.13 ± 0.09 eV, energy change 0.99 ± 0.03 eV
7. C=CC(=S)CC(C)CN; Ea = 3.45 ± 0.03 eV, energy change 0.66 ± 0.03 eV
Start: C/C(O)=C(\O)S.N/C(Br)=C(/O)Cl
1. C[C@](O)(C(O)=S)[C@@](O)(Cl)[C@H](N)Br; Ea = 0.88 ± 0.04 eV, energy change -1.78 ± 0.04 eV
Start: [BH3-][O+](C(C)=O)C1CO1
1. BOC1CO1.CC=O; Ea = 0.78 ± 0.03 eV, energy change -0.87 ± 0.02 eV
2. [BH3-]O/C(C)=[O+]\CC=O; Ea = 1.38 ± 0.02 eV, energy change -1.20 ± 0.02 eV